Lowest calculated barriers found (electronic energies, gas phase; reactants and products apart; closed-shell steps only)

Reactant: O=C1OCC1c1ccc(C(F)(F)F)cc1
Product: C=O.O=C=Cc1ccc(C(F)(F)F)cc1
Barrier: 225 ± 4 kJ/mol
Reaction energy: 135 ± 4 kJ/mol

Reactant: O=C1OCC1c1ccc(C(F)(F)F)cc1
Product: O=C=C(CO)c1ccc(C(F)(F)F)cc1
Barrier: 329 ± 4 kJ/mol
Reaction energy: 55 ± 4 kJ/mol

---

Reactant: C=C1CO[C@H](C)[C@@]1(C)F
Product: C=COC/C(C)=C(/C)F
Barrier: 285 ± 3 kJ/mol
Reaction energy: 68 ± 3 kJ/mol

Reactant: C=C1CO[C@H](C)[C@@]1(C)F
Product: C=C(C)C(C)(F)C(C)=O
Barrier: 309 ± 9 kJ/mol
Reaction energy: -31 ± 3 kJ/mol

Reactant: C=C1CO[C@H](C)[C@@]1(C)F
Product: C=C(C=O)C(C)(F)CC
Barrier: 370 ± 9 kJ/mol
Reaction energy: -5 ± 3 kJ/mol

---

Reactant: CCSC(C)(Cl)CC
Product: C=C(CC)SCC.Cl
Barrier: 145 ± 2 kJ/mol
Reaction energy: 76 ± 2 kJ/mol

Reactant: CCSC(C)(Cl)CC
Product: CC[C-](C)[S+](Cl)CC
Barrier: 150 ± 2 kJ/mol
Reaction energy: 107 ± 2 kJ/mol

Reactant: CCSC(C)(Cl)CC
Product: C/C=C(\C)SCC.Cl
Barrier: 159 ± 2 kJ/mol
Reaction energy: 71 ± 2 kJ/mol

Reactant: CCSC(C)(Cl)CC
Product: C=C(Cl)CC.CCS
Barrier: 296 ± 9 kJ/mol
Reaction energy: 97 ± 2 kJ/mol

Reactant: CCSC(C)(Cl)CC
Product: C/C=C(/C)Cl.CCS
Barrier: 299 ± 9 kJ/mol
Reaction energy: 86 ± 2 kJ/mol

Reactant: CCSC(C)(Cl)CC
Product: C=C.CCC(C)(S)Cl
Barrier: 318 ± 2 kJ/mol
Reaction energy: 107 ± 2 kJ/mol

---

Reactant: CC(=O)C(C)C.NCCSC=S
Product: C=C(OC(S)SCCN)C(C)C
Barrier: 157 ± 4 kJ/mol
Reaction energy: 35 ± 4 kJ/mol

---

Reactant: O=C1OCC1S
Product: C=CS.O=C=O
Barrier: 172 ± 2 kJ/mol
Reaction energy: -67 ± 2 kJ/mol

Reactant: O=C1OCC1S
Product: O[C@]12OC[C@H]1S2
Barrier: 172 ± 2 kJ/mol
Reaction energy: 134 ± 2 kJ/mol

Reactant: O=C1OCC1S
Product: O=C1SC1CO
Barrier: 202 ± 2 kJ/mol
Reaction energy: 47 ± 2 kJ/mol

Reactant: O=C1OCC1S
Product: C=O.O=C=CS
Barrier: 235 ± 2 kJ/mol
Reaction energy: 142 ± 2 kJ/mol

Reactant: O=C1OCC1S
Product: O=COCC=S
Barrier: 301 ± 2 kJ/mol
Reaction energy: 19 ± 2 kJ/mol

Reactant: O=C1OCC1S
Product: O=C(S)C1CO1
Barrier: 323 ± 2 kJ/mol
Reaction energy: 66 ± 2 kJ/mol

Reactant: O=C1OCC1S
Product: COC(=O)C=S
Barrier: 326 ± 2 kJ/mol
Reaction energy: 16 ± 2 kJ/mol

Reactant: O=C1OCC1S
Product: O=C=C(S)CO
Barrier: 330 ± 2 kJ/mol
Reaction energy: 58 ± 2 kJ/mol

Reactant: O=C1OCC1S
Product: OC1=C(S)CO1
Barrier: 372 ± 2 kJ/mol
Reaction energy: 116 ± 2 kJ/mol

---

Reactant: F[C@]12C[C@H]1C2=S
Product: C=C(F)C=C=S
Barrier: 138 ± 2 kJ/mol
Reaction energy: -117 ± 2 kJ/mol

Reactant: F[C@]12C[C@H]1C2=S
Product: FC1C=CC1=S
Barrier: 250 ± 9 kJ/mol
Reaction energy: -93 ± 2 kJ/mol

Reactant: F[C@]12C[C@H]1C2=S
Product: FC(=S)C1=CC1
Barrier: 260 ± 2 kJ/mol
Reaction energy: -4 ± 2 kJ/mol

Reactant: F[C@]12C[C@H]1C2=S
Product: FC12CC1=C2S
Barrier: 270 ± 2 kJ/mol
Reaction energy: 94 ± 2 kJ/mol

---

Reactant: CC1CC(P)=COC1=O
Product: CC1CC(=P)COC1=O
Barrier: 249 ± 3 kJ/mol
Reaction energy: 13 ± 3 kJ/mol

Reactant: CC1CC(P)=COC1=O
Product: C=C(P)C=O.CC=C=O
Barrier: 282 ± 3 kJ/mol
Reaction energy: 192 ± 3 kJ/mol

Reactant: CC1CC(P)=COC1=O
Product: CC(=C=O)CC(P)C=O
Barrier: 295 ± 3 kJ/mol
Reaction energy: 105 ± 3 kJ/mol

Reactant: CC1CC(P)=COC1=O
Product: CC(C=O)/C=C(/P)C=O
Barrier: 318 ± 3 kJ/mol
Reaction energy: 96 ± 3 kJ/mol

Reactant: CC1CC(P)=COC1=O
Product: CC1=C(O)OC=C(P)C1
Barrier: 319 ± 3 kJ/mol
Reaction energy: 74 ± 3 kJ/mol

Reactant: CC1CC(P)=COC1=O
Product: CCC1C(=O)OC=C1P
Barrier: 398 ± 3 kJ/mol
Reaction energy: 5 ± 3 kJ/mol

---

Reactant: C#CC(C)(C#CC)CO
Product: C=C=C(C)C#CC.C=O
Barrier: 185 ± 2 kJ/mol
Reaction energy: 66 ± 2 kJ/mol

Reactant: C#CC(C)(C#CC)CO
Product: C#CC(C)=C=CC.C=O
Barrier: 192 ± 2 kJ/mol
Reaction energy: 78 ± 2 kJ/mol

Reactant: C#CC(C)(C#CC)CO
Product: C=C=C1C(=C)C1(C)CO
Barrier: 218 ± 2 kJ/mol
Reaction energy: 43 ± 2 kJ/mol

Reactant: C#CC(C)(C#CC)CO
Product: C#CC1(C)C=C(C)OC1
Barrier: 334 ± 2 kJ/mol
Reaction energy: -111 ± 2 kJ/mol

Reactant: C#CC(C)(C#CC)CO
Product: C#CC1(C)CO/C1=C/C
Barrier: 339 ± 2 kJ/mol
Reaction energy: -24 ± 2 kJ/mol